Calculated relative energies of isomers, kcal/mol (gas phase, no zero-point energy; best shapes found; from a machine-learned potential, ±0.6 kcal/mol)

CNC(C)(C)/C=N/S < CNC(C)(C)/C=[NH+]/[S-] < CN1C(NS)C1(C)C < C[NH2+]C(C)(C)/[C-]=N/S
0.0, 3.4, 13.3, 55.4

C=C(F)C(C)=N < C=C(N)C(=C)F < NC1=C(F)CC1 < CC1(F)CC1=N
0.0, 4.1, 13.3, 27.1

CCCN(PC(C)C)C(=O)F < CCCN(C=O)C(C)(C)PF < CCCN(C(=O)F)C(C)(C)P
0.0, 3.5, 13.6

C[C@@H]1N[C@@H]2OC=C(O)[C@]2(C)N1 < C/C=N/[C@@]1(C)C(O)=CO[C@H]1N < C[C@H]1N[C@]2(C)[C@H]3OC[C@]2(O)N13 < C[C@@H]1/N=C\O/C=C(/O)[C@H](C)N1
0.0, 7.3, 18.2, 18.3

N#C/C=C/OC=O < N#CC(C=O)C=O < N=C=C=COC=O
0.0, 8.3, 38.4

N#CC1CC(=N)CCO1 < N#CC1CC(N)=CCO1 < N#C/C=C/C(N)=C\CO < N=C1C[C@@H]2OC[C@H]1C2=N < CC(C#N)OCC=C=N < NC1=C[C@@H]2N[C][C@H](C1)O2 < C=C(N)C1COC=C=N1
0.0, 1.1, 8.8, 11.1, 25.7, 36.3, 61.7

C=C(F)/C(COCC)=C(\C)O < C=C(O)/C(COCC)=C(\C)F < C=C(F)[C@@]1(COCC)C[C@@H]1O
0.0, 4.6, 16.1

C=Cc1nnc(C)s1 < C=C=C1N=NC(C)S1 < C=C1S/C1=N\N=C\C < C=C/N=N\C(=S)C=C
0.0, 41.6, 51.0, 52.6

CP(C)(=O)CS(C)(=O)=O < CP(C)(O)=CS(C)(=O)=O < CO[P+](C)(C)CS(=O)[O-] < C=P(C)(O)CS(C)(=O)=O < CP(C)(=O)C=S(C)(=O)O < C=S(=O)(O)CP(C)(C)=O
0.0, 22.3, 33.2, 38.0, 39.7, 41.2

C=C1CCCC1=N < C=C1CC=C1CN < C=C1CCC12CN2 ≈ C=CCCC1=NC1 < C=[NH+][C-]1CCC1=C
0.0, 32.4, 41.2, 41.2, 55.3